Calculated reaction energies (electronic energies, gas phase; products apart; closed-shell steps only; machine-learned potential, ±0.6 kcal/mol)

C=CN1CC(F)C([CH3:1])=C1[CH2:2][Cl:3]>>C=CN1CC(F)C(=[CH2:1])C1=[CH2:2].[ClH:3]
broken C1-H4, C2-Cl3; formed Cl3-H4
ΔE +18.8 kcal/mol

CC1=C(CCl)[N:3]([CH:2]=[CH2:1])[CH2:4]C1F>>CC1=C(CCl)[N:3]2[CH2:1][C@@H:2]2[CH2:4][C@H]1F
broken N3-C4; formed C1-N3, C2-C4
ΔE +10.5 kcal/mol

---

CC1=CO[C@@H:1]2[CH2:2][C@:3]12[Br:4]>>CC1=CO[CH:1]([Br:4])[C:3]1=[CH2:2]
broken C1-C2, C3-Br4; formed C1-Br4
ΔE -13.9 kcal/mol

CC1=[CH:1]O[C@@H:2]2[CH2:3][C@:4]12Br>>CC1=[C:4](Br)[CH:3]=[CH:2]O[CH2:1]1
broken C2-C4, C3-H5; formed C1-H5
ΔE -12.6 kcal/mol

CC1=C[O:1][C@@H:2]2[CH2:3][C@:4]12Br>>C/C(C=[O:1])=[C:4](\Br)[CH:2]=[CH2:3]
broken O1-C2, C3-C4
ΔE -8.5 kcal/mol

CC1=C[O:1][C@@H:2]2C[C@:3]12[Br:4]>>C/C(C=[O:1])=[C:3]1\C[CH:2]1[Br:4]
broken O1-C2, C3-Br4; formed C2-Br4
ΔE +7.6 kcal/mol

C[C:1]1=C[O:2][C@H:3]2[C@]1(Br)[CH2:4]2>>C[CH:1](C=[O:2])C1(Br)[CH:3]=[CH:4]1
broken O2-C3, C4-H5; formed C1-H5
ΔE +24.5 kcal/mol

CC1=[CH:1]O[C@@H:2]2[CH2:3][C@:4]12Br>>CC1=[C:4](Br)[C:2](=[CH2:3])O[CH2:1]1
broken C2-H5, C3-C4; formed C1-H5
ΔE -14.7 kcal/mol

---

FC(/N=[C:2](\F)CCl)=[CH2:1]>>FC1=N[C:2](F)(CCl)[CH2:1]1
formed C1-C2
ΔE +0.2 kcal/mol

C=C(F)/N=[C:1](\[F:2])[CH2:3]Cl>>C=C(F)N=[C:1]=[CH:3]Cl.[FH:2]
broken C1-F2, C3-H4; formed F2-H4
ΔE +30.2 kcal/mol

F/C(CCl)=N\[C:2](=[CH2:1])[F:3]>>F/C(CCl)=N\[C:2]#[CH:1].[FH:3]
broken C1-H4, C2-F3; formed F3-H4
ΔE +31.3 kcal/mol

C=[C:1](F)/[N:2]=[C:3](/CCl)[F:4]>>C=[C:1](F)[F:4].ClC[C:3]#[N:2]
broken C1-N2, C3-F4; formed C1-F4
ΔE +11.7 kcal/mol

---

CCC(NN)[CH2:1]C(C)=[O:2]>>CCC(NN)/[CH:1]=C(\C)[OH:2]
broken C1-H3; formed O2-H3
ΔE +12.5 kcal/mol

CCC(C[C:1](=O)[CH3:2])N[NH2:3]>>CCC1C[C:1](=O)[NH:3]N1.[CH4:2]
broken C1-C2, N3-H4; formed C1-N3, C2-H4
ΔE -7.8 kcal/mol

C[C:2](CC(C[CH3:1])NN)=[O:3]>>C[C@:2]1([OH:3])C[C@@H](NN)C[CH2:1]1
broken C1-H4; formed C1-C2, O3-H4
ΔE -2.2 kcal/mol